Calculated relative energies of isomers, kcal/mol (gas phase, no zero-point energy; best shapes found)

C/C=C(\CC)C(F)CC  0.0
CC/C=C(/CC)C(C)F  0.3 ± 0.6
CC[C@]1([C@H](C)F)C[C@H]1C  5.4 ± 0.6

COC1=CCC=C1  0.0
COC1=CC=CC1  0.5 ± 0.3
C=[O+][C-]1C=CCC1  48.1 ± 2.0

OC(F)COC=S  0.0
FC1COCSO1  16.8 ± 0.5
FCC1OCSO1  21.1 ± 0.5
OSCO/C=C\F  34.4 ± 0.5
OSCO/C=C/F  34.8 ± 0.5
[O-]C(F)COC=[SH+]  54.5 ± 0.5

NSN1CCC(F)N1  0.0
N/N=C/CC(F)SN  0.2 ± 0.6
N=NCCC(F)SN  4.8 ± 0.6

C/C(C#N)=C/N=C=C=O  0.0
CC1=C=NC(=C=O)N=C1  16.2 ± 2.1
CC1=C2N=C3C(=O)N3C12  67.9 ± 2.1

CC(N)C=C=CN  0.0
C[C@H]1C[C@]12N[C@H]2N  11.4 ± 0.5
CC1C=C1C(N)N  19.0 ± 0.5